Easiest computed reactions found for NCCCCl, by partner (electronic energies, gas phase; relative to separate molecules; products apart, ions in contact; closed-shell steps only)

barrier and reaction energy in kcal/mol
phosphaethene → CPNCCCCl   26.2 ± 0.5   -33.8 ± 0.5
diazomethane → N#N.[CH2-][NH2+]CCCCl   26.9 ± 0.6   -3.2 ± 0.6
acetic acid → CC(O)(O)NCCCCl   38.0 ± 0.6   +1.3 ± 0.6
hydroxylamine → NCCC[NH2+]O.[Cl-]   51.2 ± 0.5   -10.6 ± 0.5
isoprene → CC(C)=CCC(CN)CCl   52.4 ± 2.1   -22.6 ± 0.7
water → Cl.NCCCO   53.3 ± 0.4   +4.8 ± 0.4